[R]C1CSCS1 ([1,2] shift of a group): calculated barriers against R (electronic energies, gas phase; closed-shell steps only; lowest routes found; ±6 kJ/mol)

R = 4-methylphenyl: Cc1ccc(C2CSCS2)cc1 → [CH2-][S+]1CC(c2ccc(C)cc2)S1

| R | barrier relative to R = H (kJ/mol) | reaction energy (kJ/mol) |
|---|---|---|
| dimethylamino | -7 | 174 |
| H | 0 | 186 |
| silyl | 9 | 182 |
| 4-methylphenyl | 18 | 182 |
| propynyl | 20 | 185 |
| phenyl | 20 | 182 |
| 4-pyridyl | 21 | 182 |
| cyano | 26 | 182 |
| benzyl | 27 | 184 |
(R = H: 266 kJ/mol)